Lowest calculated barriers found (electronic energies, gas phase; products apart)

Start: CN(C)/N=C/C1CCO1
  C=C/C=N/N(C)C.C=O   ΔE = 7 ± 1 kcal/mol; activation energy 46 ± 2 kcal/mol
  C=C.CN(C)/N=C/C=O   ΔE = 1 ± 1 kcal/mol; activation energy 68 ± 1 kcal/mol
  CN(C)N=C=CCCO   ΔE = 0 ± 1 kcal/mol; activation energy 70 ± 1 kcal/mol
  CN(C)N/C=C1\CCO1   ΔE = 8 ± 1 kcal/mol; activation energy 74 ± 1 kcal/mol